Computed reactions and their energies (electronic energies, gas phase; products apart; machine-learned potential, ±0.6 kcal/mol)

{
 "reactant": "C=C=C=NC(CC)CC",
 "reactions_kcal_mol": [
  {
   "product": "C=C[C]N=C(CC)CC",
   "reaction_energy": 3.9,
   "type": "[1,4] hydrogen shift"
  },
  {
   "product": "C=C.C=C=C/N=C/CC",
   "reaction_energy": 19.3,
   "type": "loss of ethylene"
  },
  {
   "product": "CCC1CCCC=C=N1",
   "reaction_energy": -16.3
  }
 ]
}

* * *

{
 "reactant": "C[C@](F)(Cl)[C@@H]1C=CC1",
 "reactions_kcal_mol": [
  {
   "product": "C=C/C=C/C(C)(F)Cl",
   "reaction_energy": -9.7,
   "type": "ring opening"
  },
  {
   "product": "C=C(F)C1C=CC1.Cl",
   "reaction_energy": 22.2,
   "type": "loss of hydrogen chloride"
  },
  {
   "product": "C/C(F)=C1\\C=CC1.Cl",
   "reaction_energy": 19.7,
   "type": "loss of hydrogen chloride"
  },
  {
   "product": "C[C@@]1(F)C=CC[C@@H]1Cl",
   "reaction_energy": -23.4
  },
  {
   "product": "C=C(Cl)C1C=CC1.F",
   "reaction_energy": 17.6,
   "type": "loss of hydrogen fluoride"
  },
  {
   "product": "C/C(Cl)=C1/C=CC1.F",
   "reaction_energy": 13.7,
   "type": "loss of hydrogen fluoride"
  },
  {
   "product": "C1=CCC1.C=C(F)Cl",
   "reaction_energy": 34.4
  }
 ]
}